Calculated reactions, lowest barriers found (gas phase, electronic energies; products apart; closed-shell steps only; from a machine-learned potential)

**CSCC(=O)OC(C)CC(C)=O**
* C=CCC(C)=O.CSCC(=O)O, activation energy 53.2 ± 0.8 kcal/mol   energy change 19.6 ± 0.8 kcal/mol
* CS/C=C(\O)OC(C)CC(C)=O, activation energy 74.1 ± 0.8 kcal/mol   energy change 21.6 ± 0.8 kcal/mol  ([1,3] hydrogen shift)
* C=C=O.CSCC(=O)OC(C)C, activation energy 95.8 ± 0.8 kcal/mol   energy change 26.8 ± 0.8 kcal/mol  (loss of ketene)

**CC(=O)OCC(=O)OC(C)C[SiH3]**
* C=CC[SiH3].CC(=O)OCC(=O)O, activation energy 49.0 ± 0.8 kcal/mol   energy change 18.8 ± 0.8 kcal/mol
* CC(=O)OC=C=O.CC(O)C[SiH3], activation energy 79.8 ± 0.8 kcal/mol   energy change 49.3 ± 0.8 kcal/mol
* CC(=O)OC[C@@]1(O)O[C@@H](C)C[SiH2]1, activation energy 82.0 ± 0.8 kcal/mol   energy change 6.3 ± 0.8 kcal/mol
* CC(C[SiH3])OC(=O)C=O.C[C]O, activation energy 102.1 ± 0.8 kcal/mol   energy change 87.3 ± 0.8 kcal/mol

**CC(C)OC(=O)CC#N**
* C=CC.N#CCC(=O)O, activation energy 49.9 ± 0.6 kcal/mol   energy change 20.2 ± 0.6 kcal/mol  (loss of propene)
* CC(C)O/C(O)=C\C#N, activation energy 63.9 ± 0.6 kcal/mol   energy change 18.2 ± 0.6 kcal/mol  ([1,3] hydrogen shift)
* CC(C)O/C(O)=C/C#N, activation energy 66.5 ± 0.6 kcal/mol   energy change 16.9 ± 0.6 kcal/mol  ([1,3] hydrogen shift)
* CC(C)O.N#CC=C=O, activation energy 70.7 ± 0.6 kcal/mol   energy change 39.2 ± 0.6 kcal/mol
* CC(C)OC(=O)C=C=N, activation energy 84.6 ± 0.7 kcal/mol   energy change 19.9 ± 0.6 kcal/mol

**CC(C[SiH3])OC(=O)CBr**
* C=CC.O=C(CBr)O[SiH3], activation energy 42.8 ± 0.7 kcal/mol   energy change -2.1 ± 0.6 kcal/mol  (loss of propene)
* C/C=C/[SiH3].O=C(O)CBr, activation energy 45.3 ± 0.6 kcal/mol   energy change 17.2 ± 0.6 kcal/mol
* C=CC[SiH3].O=C(O)CBr, activation energy 47.6 ± 0.6 kcal/mol   energy change 19.2 ± 0.6 kcal/mol
* CC(C[SiH3])O/C(O)=C\Br, activation energy 70.2 ± 0.6 kcal/mol   energy change 27.5 ± 0.6 kcal/mol  ([1,3] hydrogen shift)

**CC(=O)OC(C)CS(C)(=O)=O**
* C=CCS(C)(=O)=O.CC(=O)O, activation energy 57.4 ± 0.8 kcal/mol   energy change 18.1 ± 0.8 kcal/mol  (loss of acetic acid)
* C=S(=O)(O)CC(C)OC(C)=O, activation energy 64.0 ± 0.8 kcal/mol   energy change 47.8 ± 0.8 kcal/mol  ([1,3] hydrogen shift)
* CC(=O)OC(C)C=S(C)(=O)O, activation energy 64.9 ± 0.8 kcal/mol   energy change 45.9 ± 0.8 kcal/mol  ([1,3] hydrogen shift)
* C=C(O)OC(C)CS(C)(=O)=O, activation energy 76.3 ± 0.8 kcal/mol   energy change 27.1 ± 0.8 kcal/mol  ([1,3] hydrogen shift)
* CC(=O)OC1CS(C)(=O)(O)C1, activation energy 85.5 ± 0.8 kcal/mol   energy change 63.4 ± 0.8 kcal/mol
* C=COC(C)=O.C=S(C)(=O)O, activation energy 86.2 ± 0.8 kcal/mol   energy change 73.7 ± 0.8 kcal/mol

**CSCC(=O)OC(C)CN**
* CSC[C@@]1(O)NC[C@@H](C)O1, activation energy 46.0 ± 0.7 kcal/mol   energy change 6.9 ± 0.7 kcal/mol
* CSCC(=O)NCC(C)O, activation energy 48.8 ± 0.7 kcal/mol   energy change -3.9 ± 0.7 kcal/mol
* C/C=C\N.CSCC(=O)O, activation energy 52.8 ± 0.7 kcal/mol   energy change 14.5 ± 0.7 kcal/mol
* C=CCN.CSCC(=O)O, activation energy 53.1 ± 0.7 kcal/mol   energy change 21.0 ± 0.7 kcal/mol
* CCC=N.CSCC(=O)O, activation energy 62.4 ± 0.7 kcal/mol   energy change 12.7 ± 0.7 kcal/mol
* CSCC(=O)O[C-](C)C[NH3+], activation energy 68.9 ± 0.7 kcal/mol   energy change 62.7 ± 0.7 kcal/mol  ([1,3] hydrogen shift)
* CC(O)CN.CSC=C=O, activation energy 75.7 ± 0.7 kcal/mol   energy change 38.0 ± 0.7 kcal/mol
* C=N.CCOC(=O)CSC, activation energy 112.5 ± 0.7 kcal/mol   energy change 25.5 ± 0.7 kcal/mol

**CC(=O)CCC(C)OC(=O)CB(O)O**
* C=CCCC(C)=O.O=C(O)CB(O)O, activation energy 55.4 ± 1.0 kcal/mol   energy change 17.8 ± 1.0 kcal/mol
* C/C=C\CC(C)=O.O=C(O)CB(O)O, activation energy 58.1 ± 1.0 kcal/mol   energy change 17.2 ± 1.0 kcal/mol
* C/C(O)=C\CC(C)OC(=O)CB(O)O, activation energy 71.6 ± 1.0 kcal/mol   energy change 8.4 ± 1.0 kcal/mol  ([1,3] hydrogen shift)
* C=C=O.CCC(C)OC(=O)CB(O)O, activation energy 96.0 ± 1.0 kcal/mol   energy change 26.2 ± 1.0 kcal/mol  (loss of ketene)
* CB(O)OC(=O)OC(C)CCC(C)=O, activation energy 112.2 ± 1.0 kcal/mol   energy change -1.1 ± 1.0 kcal/mol

**CC(=O)CC(C)OC(=O)CF**
* C/C=C\C(C)=O.O=C(O)CF, activation energy 46.2 ± 0.8 kcal/mol   energy change 17.7 ± 0.8 kcal/mol
* C=CCC(C)=O.O=C(O)CF, activation energy 50.5 ± 0.8 kcal/mol   energy change 19.9 ± 0.8 kcal/mol
* C=C(O)CC(C)OC(=O)CF, activation energy 69.1 ± 0.8 kcal/mol   energy change 10.2 ± 0.8 kcal/mol  ([1,3] hydrogen shift)
* CC(=O)CC(C)O/C(O)=C\F, activation energy 77.3 ± 0.8 kcal/mol   energy change 25.4 ± 0.8 kcal/mol  ([1,3] hydrogen shift)
* CC(=O)CC(C)OCC(=O)F, activation energy 85.4 ± 0.8 kcal/mol   energy change 3.2 ± 0.8 kcal/mol

**CC(C)OC(=O)CC1CC1**
* C=CC.O=C(O)CC1CC1, activation energy 51.6 ± 0.4 kcal/mol   energy change 18.9 ± 0.4 kcal/mol  (loss of propene)
* C=C(C)CC(=O)OC(C)C, activation energy 69.7 ± 2.0 kcal/mol   energy change -8.5 ± 0.4 kcal/mol
* C/C=C/CC(=O)OC(C)C, activation energy 71.2 ± 2.0 kcal/mol   energy change -7.6 ± 0.4 kcal/mol
* C=CCCC(=O)OC(C)C, activation energy 71.7 ± 2.0 kcal/mol   energy change -6.3 ± 0.4 kcal/mol
* CC/C=C/C(=O)OC(C)C, activation energy 79.2 ± 2.0 kcal/mol   energy change -9.5 ± 0.4 kcal/mol
* C=C1CC1.CC(C)O[C]O, activation energy 99.0 ± 0.4 kcal/mol   energy change 82.1 ± 0.4 kcal/mol

**C#CCCC(=O)OC(C)CC(N)=O**
* C#CCC[C@@]1(O)OC(N)=C[C@@H](C)O1, activation energy 51.3 ± 0.9 kcal/mol   energy change 28.4 ± 0.9 kcal/mol
* C#CC/C=C(/O)OC(C)CC(N)=O, activation energy 78.1 ± 0.9 kcal/mol   energy change 24.9 ± 0.9 kcal/mol  ([1,3] hydrogen shift)
* C#CCCC(=O)OC(C)C.N=C=O, activation energy 87.7 ± 0.9 kcal/mol   energy change 16.0 ± 0.9 kcal/mol  (loss of isocyanic acid)
* C[C@@H](CC(N)=O)O[C@@]1(O)C=C=CC1, activation energy 87.7 ± 0.9 kcal/mol   energy change 58.9 ± 0.9 kcal/mol

**CC(CC=O)OC(=O)COC(F)(F)F**
* C/C=C/C=O.O=C(O)COC(F)(F)F, activation energy 44.6 ± 1.0 kcal/mol   energy change 13.2 ± 1.0 kcal/mol
* C=CCC=O.O=C(O)COC(F)(F)F, activation energy 52.4 ± 1.0 kcal/mol   energy change 19.7 ± 1.0 kcal/mol
* C/C=C\C=O.O=C(O)COC(F)(F)F, activation energy 63.9 ± 1.0 kcal/mol   energy change 15.8 ± 1.0 kcal/mol
* CC(O)CC=O.O=C=COC(F)(F)F, activation energy 79.2 ± 1.0 kcal/mol   energy change 49.7 ± 1.0 kcal/mol

**CC(=O)OC(C)Cc1ccco1**
* C=CCc1ccco1.CC(=O)O, activation energy 51.9 ± 0.5 kcal/mol   energy change 19.2 ± 0.5 kcal/mol  (loss of acetic acid)
* C=C(O)OC(C)Cc1ccco1, activation energy 73.5 ± 0.5 kcal/mol   energy change 26.1 ± 0.5 kcal/mol  ([1,3] hydrogen shift)
* C=C=O.CC(O)Cc1ccco1, activation energy 76.2 ± 0.5 kcal/mol   energy change 39.3 ± 0.5 kcal/mol  (loss of ketene)
* C#CCC(=O)CC(C)OC(C)=O, activation energy 102.1 ± 0.6 kcal/mol   energy change 30.6 ± 0.5 kcal/mol